Calculated relative energies of isomers, kcal/mol (electronic energies, gas phase; best shapes found; machine-learned potential, ±0.8 kcal/mol)

isomer,energy
CC1=C(C(F)Cl)C(C)(C)OC1,0.0
C=C(C)/C(=C(/C)CO)C(F)Cl,16.7
C=C(C)[C@@H]([C@@H](F)Cl)[C@@]1(C)CO1,24.9